Computed reactions and their energies (gas phase, no zero-point energy; products in contact; ±5 kJ/mol)

Start: N#CCC1C(=O)OC([O-])=C1c1ccc(F)cc1
  N#CCC(=O)/C=C(\C(=O)[O-])c1ccc(F)cc1   ΔE +46 kJ/mol
  O=C1OC(=O)[C@]2(c3ccc(F)cc3)C[C@H]12.[C-]#N   ΔE +140 kJ/mol